Lowest calculated barriers found (electronic energies, gas phase; reactants and products apart; closed-shell steps only; machine-learned potential)

# CCC1=CC(C)/C1=C(\C)OC
- C/C=C/C(=C=C(C)OC)CC: barrier 43.3 ± 0.5 kcal/mol, ΔE 3.5 ± 0.4 kcal/mol  (ring opening)

---

# C=CC(=C=O)C(=O)NO
- C=CC1C(=O)N(O)C1=O: barrier 57.2 ± 0.7 kcal/mol, ΔE -4.9 ± 0.6 kcal/mol
- C=CC1=C(O)N(O)C1=O: barrier 65.3 ± 0.7 kcal/mol, ΔE 14.1 ± 0.7 kcal/mol
- C=CC#CO.O=C=NO: barrier 69.8 ± 0.7 kcal/mol, ΔE 61.8 ± 0.6 kcal/mol
- C=C1C(=O)/C1=C(/O)NO: barrier 78.4 ± 0.6 kcal/mol, ΔE 50.9 ± 0.6 kcal/mol

---

# C[C@]12C[C@H]1OC=N2
- CC1=NCOC=C1: barrier 43.0 ± 0.5 kcal/mol, ΔE -8.4 ± 0.5 kcal/mol
- C=C/C(C)=N\C=O: barrier 44.2 ± 0.5 kcal/mol, ΔE -6.7 ± 0.5 kcal/mol
- [CH]/N=C(/C)CC=O: barrier 49.6 ± 0.5 kcal/mol, ΔE 32.8 ± 0.5 kcal/mol
- CC1=N[C@@H]2C[C@H]1O2: barrier 59.0 ± 0.5 kcal/mol, ΔE 20.2 ± 0.5 kcal/mol  ([1,3] shift of a group)
- C[C@]12C[C@H]1O[C]N2: barrier 72.9 ± 0.5 kcal/mol, ΔE 28.5 ± 0.5 kcal/mol  ([1,2] hydrogen shift)
- C=C1OCN=C1C: barrier 87.2 ± 0.6 kcal/mol, ΔE -12.2 ± 0.5 kcal/mol
- CC1(NC=O)C=C1: barrier 88.6 ± 0.5 kcal/mol, ΔE 21.8 ± 0.5 kcal/mol

---

# C[C@H](ON)[C@](S)(Cl)CN
- CC(ON)C(=S)CN.Cl: barrier 41.7 ± 0.6 kcal/mol, ΔE 15.3 ± 0.6 kcal/mol  (loss of hydrogen chloride)

---

# C=C(C)[C@H](C)[C@](C)(N)N=O
- C=C1CON[C@@](C)(N)[C@H]1C: barrier 39.6 ± 0.8 kcal/mol, ΔE -12.8 ± 0.7 kcal/mol
- C=C(N)N=O.CC=C(C)C: barrier 52.8 ± 0.7 kcal/mol, ΔE 18.7 ± 0.7 kcal/mol
- C[C@H]1C(C)(C)N[C@]1(C)N=O: barrier 73.4 ± 0.7 kcal/mol, ΔE 3.0 ± 0.7 kcal/mol

---

# C=C[Si@](C)(O)[C@@H](C)CN=O
- C=C[Si](C)(O)C=C.C=NO: barrier 45.6 ± 0.7 kcal/mol, ΔE 11.6 ± 0.7 kcal/mol
- C=C[Si@](C)(O)C[C@@H](C)N=O: barrier 58.1 ± 2.1 kcal/mol, ΔE -3.5 ± 0.7 kcal/mol
- C=C[Si](C)([O-])[N+](=O)CCC: barrier 67.8 ± 0.7 kcal/mol, ΔE 16.6 ± 0.7 kcal/mol
- C=C[Si](C)=O.CCCN=O: barrier 68.2 ± 0.7 kcal/mol, ΔE 38.2 ± 0.7 kcal/mol

---

# N=NC(O)NN.NSC(O)=S
- NNC(O)N(N)SC(=O)SN: barrier 19.3 ± 0.9 kcal/mol, ΔE -13.9 ± 0.8 kcal/mol  (addition)

---

# SCC1C=NO1
- O=N/C=C/CS: barrier 36.2 ± 0.4 kcal/mol, ΔE 0.7 ± 2.0 kcal/mol  (ring opening)
- C#N.O=CCS: barrier 38.1 ± 2.0 kcal/mol, ΔE -36.3 ± 0.4 kcal/mol  (retro-[2+2] cycloaddition)
- O=N/C=C\CS: barrier 39.0 ± 0.5 kcal/mol, ΔE 1.3 ± 0.4 kcal/mol  (ring opening)
- C1=CON1.C=S: barrier 50.7 ± 0.5 kcal/mol, ΔE 42.8 ± 0.4 kcal/mol
- C1S[C@H]2NO[C@@H]12: barrier 54.0 ± 0.5 kcal/mol, ΔE 9.6 ± 0.4 kcal/mol
- [SH+]=CC1C[N-]O1: barrier 76.2 ± 2.0 kcal/mol, ΔE 50.2 ± 2.0 kcal/mol  ([1,3] hydrogen shift)